Lowest calculated barriers found (electronic energies, gas phase; from a machine-learned potential, ±0.02 eV)

From CC(=O)C[NH2+]C(C)=O
- C=C1[NH2+]CC(C)(O)O1: reaction energy 0.43 eV   Ea = 2.15 eV
- C=C1C[NH2+]C(C)(O)O1: reaction energy 0.30 eV   Ea = 2.16 eV
- C=C(O)C[NH2+]C(C)=O: reaction energy 0.50 eV   Ea = 3.25 eV
- CC(=O)OC1(C)C[NH2+]1: reaction energy 0.35 eV   Ea = 3.29 eV
- C=C(O)[NH2+]CC(C)=O: reaction energy 0.50 eV   Ea = 3.45 eV